Calculated reaction energies (electronic energies, gas phase; reactants and products apart; closed-shell steps only; machine-learned potential, ±0.03 eV)

Reactions of N#CC1=CCCS1(=O)=O

| product | reaction energy (eV) | kind |
|---|---|---|
| N#CC1=S(=O)(O)CC=C1 | 1.57 | [1,5] hydrogen shift |
| N#CC1=CCC=S1(=O)O | 1.87 | [1,3] hydrogen shift |
| C/C=C\C(C#N)=S(=O)=O | 1.34 |  |


Reactions of C=CCC(=O)N(C)CC(=O)O

| product | reaction energy (eV) | kind |
|---|---|---|
| C=C/C=C(\[O-])[NH+](C)CC(=O)O | 1.43 | [1,3] hydrogen shift |
| C=CC.CN1CC(=O)OC1=O | 0.26 | loss of propene |
| CN(CC(=O)O)C1=CCCO1 | 0.62 |  |
| C=CC[C]O.C=NCC(=O)O | 3.94 |  |


Reactions of CC(C=O)[SiH2]N

| product | reaction energy (eV) | kind |
|---|---|---|
| C/C=C/O[SiH2]N | -0.71 | [1,3] shift of a group |
| CC=C=O.N[SiH3] | 1.45 |  |
| C[C@@H]1[SiH2]N[C@@H]1O | 0.63 |  |
| C/C(=C/O)[SiH2]N | 0.16 | [1,3] hydrogen shift |


Reactions of C#N.CCCS(=O)(=O)Cl

| product | reaction energy (eV) | kind |
|---|---|---|
| CCCS(=O)(O)(Cl)C#N | 2.03 | addition |
| CCC=S(=O)(Cl)OC=N | 1.94 | addition |
| CCC(C=N)S(=O)(=O)Cl | -0.28 | addition |
| CC(C=N)CS(=O)(=O)Cl | -0.37 | addition |
| C=S(=O)(Cl)O/C=N\CC | 2.08 |  |